Calculated barriers (gas phase, no zero-point energy; closed-shell steps only)

Reactant: CCC(C)(C)/C(P)=C/[SiH3]
Product: CCC(C)(C)[C@@H]1P[C@H]1[SiH3]
Barrier: 211 ± 9 kJ/mol

Reactant: CCC(C)(C)/C(P)=C/[SiH3]
Product: CCC(C)(C)C(=P)C[SiH3]
Barrier: 221 ± 3 kJ/mol

Reactant: CCC(C)(C)/C(P)=C/[SiH3]
Product: C=C.CC(C)=C(P)C[SiH3]
Barrier: 242 ± 3 kJ/mol

Reactant: CCC(C)(C)/C(P)=C/[SiH3]
Product: CC=C(C)C.[SiH3]/C=C\P
Barrier: 427 ± 3 kJ/mol

* * *

Reactant: C=C(CC(C)N)OCCNC
Product: CNCCO[C@@]1(C)C[C@@H](C)N1
Barrier: 301 ± 3 kJ/mol

Reactant: C=C(CC(C)N)OCCNC
Product: CNCCO[C-]1C[NH2+]C(C)C1
Barrier: 335 ± 3 kJ/mol

Reactant: C=C(CC(C)N)OCCNC
Product: C.C=C(CC=N)OCCNC
Barrier: 367 ± 9 kJ/mol

Reactant: C=C(CC(C)N)OCCNC
Product: C[C@@H](N)C[C@@H]1CN(C)CCO1
Barrier: 450 ± 3 kJ/mol

Reactant: C=C(CC(C)N)OCCNC
Product: C=C(C)OCCNC.CC=N
Barrier: 452 ± 3 kJ/mol

Reactant: C=C(CC(C)N)OCCNC
Product: C.C=C(/C=C/N)OCCNC
Barrier: 475 ± 3 kJ/mol